Computed reactant, transition state and product (gas phase, no zero-point energy; machine-learned potential, ±0.5 kcal/mol)

C=CC(C)=C=C(N)NC → C=C/C(C)=C/[C-](N)[NH+]=C ([1,4] hydrogen shift)

21
reactant, positions in Å
C -1.998 1.816 -0.540
C -1.860 0.660 -1.193
C -0.739 -0.292 -1.023
C -0.945 -1.652 -1.643
C 0.360 0.021 -0.368
C 1.451 0.366 0.282
N 2.525 1.087 -0.290
N 1.694 0.069 1.629
C 0.598 -0.536 2.360
H -2.844 2.463 -0.720
H -1.257 2.135 0.182
H -2.623 0.360 -1.903
H -1.823 -2.136 -1.211
H -1.121 -1.560 -2.717
H -0.081 -2.289 -1.483
H 3.393 0.579 -0.188
H 2.355 1.283 -1.264
H 2.084 0.878 2.093
H 0.365 -1.501 1.913
H 0.905 -0.696 3.390
H -0.314 0.069 2.344

21
transition state, 35.0 kcal/mol above the reactant
C -2.462 1.697 -0.230
C -2.043 0.670 -0.984
C -0.750 -0.001 -0.866
C -0.479 -1.090 -1.873
C 0.100 0.288 0.149
C 1.448 0.074 0.371
N 2.495 0.312 -0.515
N 1.749 -0.179 1.664
C 0.597 -0.348 2.462
H -3.442 2.126 -0.369
H -1.824 2.121 0.535
H -2.713 0.282 -1.746
H -1.236 -1.875 -1.809
H -0.515 -0.699 -2.891
H 0.494 -1.551 -1.710
H 3.269 -0.323 -0.411
H 2.188 0.360 -1.472
H 2.603 0.202 2.041
H 0.148 -1.331 2.393
H 0.708 0.014 3.477
H -0.214 0.374 1.436

21
product, +11.9 kcal/mol relative to the reactant
C -2.717 1.370 -0.467
C -2.143 0.308 -1.054
C -0.761 -0.126 -0.882
C -0.171 -0.943 -2.000
C -0.087 0.176 0.268
C 1.293 0.062 0.547
N 2.361 0.085 -0.387
N 1.714 0.097 1.828
C 1.037 -0.094 2.970
H -3.764 1.587 -0.619
H -2.154 2.044 0.163
H -2.746 -0.291 -1.730
H -0.939 -1.589 -2.427
H 0.205 -0.319 -2.815
H 0.642 -1.576 -1.654
H 2.641 -0.836 -0.695
H 2.109 0.621 -1.205
H 2.702 0.304 1.904
H 0.031 -0.470 2.928
H 1.545 0.112 3.893
H -0.669 0.601 1.085

Bond lengths, start to saddle to product (Å; atoms in order): C9-H21 1.09, 1.49, 2.64; C5-H21 2.80, 1.33, 1.09


C[C@H]1COCO[C@@H]1C → C=C(C)C(C)OCO

20
reactant, positions in Å
C -0.348 -1.969 -0.138
C -0.491 -0.510 0.271
C 0.176 -0.275 1.620
O 0.141 1.094 1.983
C 0.753 1.865 0.990
O 0.097 1.775 -0.241
C 0.128 0.443 -0.748
C -0.585 0.462 -2.078
H 0.693 -2.207 -0.364
H -0.946 -2.204 -1.015
H -0.670 -2.627 0.670
H -1.547 -0.247 0.368
H -0.334 -0.822 2.410
H 1.219 -0.618 1.577
H 1.799 1.540 0.871
H 0.703 2.901 1.307
H 1.182 0.157 -0.893
H -0.147 1.221 -2.723
H -1.639 0.699 -1.934
H -0.507 -0.502 -2.574

20
transition state, 85.8 kcal/mol above the reactant
C -0.923 -1.876 -0.142
C -0.144 -0.649 0.258
C 0.579 -0.598 1.467
O -0.245 1.104 1.886
C 0.403 1.978 0.993
O 0.110 1.684 -0.357
C 0.403 0.341 -0.772
C -0.193 0.203 -2.151
H -0.324 -2.572 -0.735
H -1.803 -1.621 -0.729
H -1.260 -2.411 0.745
H -0.793 0.296 1.044
H 0.285 -1.237 2.290
H 1.565 -0.155 1.556
H 1.486 1.932 1.170
H 0.056 2.998 1.148
H 1.496 0.237 -0.831
H 0.221 0.964 -2.808
H -1.273 0.334 -2.108
H 0.027 -0.779 -2.568

20
product, +11.2 kcal/mol relative to the reactant
C -1.311 -1.351 0.062
C 0.089 -0.839 0.230
C 0.938 -1.336 1.135
O -0.922 1.538 1.757
C -0.130 2.084 0.739
O -0.285 1.453 -0.504
C 0.524 0.292 -0.674
C 0.439 -0.073 -2.142
H -1.422 -1.864 -0.894
H -2.018 -0.522 0.077
H -1.567 -2.050 0.856
H -0.533 0.699 2.014
H 0.660 -2.156 1.782
H 1.943 -0.945 1.229
H 0.929 2.067 1.023
H -0.468 3.106 0.605
H 1.560 0.548 -0.421
H 0.814 0.750 -2.746
H -0.594 -0.261 -2.428
H 1.031 -0.965 -2.346

Bond lengths, start to saddle to product (Å; atoms in order): C2-H12 1.09, 1.39, 2.44; C3-O4 1.42, 1.94, 3.48; O4-H12 2.69, 1.29, 0.96